Loss of formaldehyde, calculated barrier and reaction energy (gas phase, no zero-point energy; products apart; closed-shell steps only; from a machine-learned potential)

barrier, reaction energy in kcal/mol
CN=C=CSCO>>C/N=C1/CS1.C=O  33.7 ± 0.5  13.5 ± 0.5
OCCC#COCF>>C=C=COCF.C=O  45.0 ± 0.6  14.4 ± 0.6
C=C(C(=S)S)C(=S)OC>>C=O.CC(=C=S)C(=S)S  57.4 ± 0.6  20.7 ± 0.6
C/C=C1/COCN1>>C=O.CC1CC1=N  70.4 ± 0.5  41.2 ± 0.5
CS[C@]1(OCCO)C[C@@H]1C>>C=O.CO[C@@]1(SC)C[C@@H]1C  106.0 ± 0.7  19.7 ± 0.7
C=C[C@](N)(OC)[C@@H](N)CC>>C/C=C(\N)C(N)CC.C=O  39.7 ± 0.7  10.7 ± 0.7
CC[C@](C)(Cl)[C@@H](CO)[C@@H](C)O>>C=O.CC[C@](C)(Cl)C[C@@H](C)O  99.7 ± 0.8  16.8 ± 0.8
C#C[SiH](N)CO>>C=C=[SiH]N.C=O  50.9 ± 0.4  47.9 ± 0.4
C/C=C(\N=O)N(Br)CO>>C=O.CC/C(N=O)=N\Br  47.9 ± 2.1  12.8 ± 0.6